Computed reactions, easiest found (electronic energies, gas phase; products apart; closed-shell steps only; ±0.6 kcal/mol)

# COC1(N)CCNC1

| product | barrier (kcal/mol) | reaction energy (kcal/mol) | kind |
|---|---|---|---|
| CO.N=C1CCNC1 | 51.5 | 14.8 | loss of methanol |
| CO.NC1=CNCC1 | 65.2 | 17.0 | loss of methanol |
| COC1(N)[CH-]C[NH2+]C1 | 72.8 | 66.3 | hydrogen shift |
| CN.O=C1CCNC1 | 74.8 | 5.8 | loss of methylamine |
| COC1=CCNC1.N | 77.4 | 16.5 | loss of ammonia |
| C=NCC[C-]([NH3+])OC | 79.0 | 69.0 |  |
| COC1=CNCC1.N | 79.3 | 16.2 | loss of ammonia |
| CCNCC(=N)OC | 94.9 | -0.3 |  |


# C[C@@H](N)OC(=O)O[C@@H](C)NN

| product | barrier (kcal/mol) | reaction energy (kcal/mol) | kind |
|---|---|---|---|
| C=CN.CC(NN)OC(=O)O | 35.5 | 18.6 |  |
| C[C@@H](NN)O[C@]1(O)N[C@H](C)O1 | 72.5 | 30.2 |  |


# C=C1CC1([SiH3])N(C)/C=C/C

| product | barrier (kcal/mol) | reaction energy (kcal/mol) | kind |
|---|---|---|---|
| C/N=C/C(C)CC1=C([SiH3])C1 | 43.2 | -3.1 | [3,3] sigmatropic shift |


# C=C=C=C(C)C(C)F

| product | barrier (kcal/mol) | reaction energy (kcal/mol) | kind |
|---|---|---|---|
| CC#C/C(C)=C(/C)F | 64.9 | -12.4 | [1,5] hydrogen shift |
| C=C=C=C(C)C=C.F | 65.0 | 11.2 | loss of hydrogen fluoride |
| C=C(F)C1=C(C)C1C | 71.7 | 6.8 |  |


# C/N=c1\on(OOC)[nH]c1=O

| product | barrier (kcal/mol) | reaction energy (kcal/mol) | kind |
|---|---|---|---|
| C/N=C(\OOC)C(=O)NN=O | 40.8 | -24.0 |  |


# C/C(=C\[C@@H](C)Cl)[C@H](C)N

| product | barrier (kcal/mol) | reaction energy (kcal/mol) | kind |
|---|---|---|---|
| C=C(/C=C/C)C(C)N.Cl | 39.9 | 17.2 | loss of hydrogen chloride |
| C=C/C=C(\C)C(C)N.Cl | 45.0 | 17.4 | loss of hydrogen chloride |
| C/C=C/C(C)=C(/C)N.Cl | 45.8 | 11.1 | loss of hydrogen chloride |
| C=C(/C=C\C)C(C)N.Cl | 48.4 | 20.8 | loss of hydrogen chloride |
| C/C(=C\CCCl)C(C)N | 70.3 | 3.1 |  |
| C[C@@H]1N[C@]1(C)C[C@@H](C)Cl | 76.4 | 8.8 |  |